Calculated relative energies of isomers, kcal/mol (gas phase, electronic energies; best shapes found)

C/C=C(/F)CCC  0.0
CC/C=C(/F)CC  0.3 ± 0.5
CCCC1(F)CC1  8.9 ± 0.5

C[C@H]1CCN(C)[C@H](C=O)C1  0.0
C=NCCC(C)C/C=C/O  21.4 ± 0.7
CC1CC[NH+](C)C([C-]=O)C1  57.3 ± 0.7

C=C1C=C(O)OC1  0.0
O=C(O)C=C1CC1  3.6 ± 0.3
C=C(C=C=O)CO  9.9 ± 0.3
OC(O)=CC1=CC1  35.5 ± 0.3
OC(O)=C=C1CC1  47.8 ± 0.3

COCC(C)[SiH2]O  0.0
CCCOCO[SiH3]  13.2 ± 0.5
CC([SiH3])COCO  36.8 ± 0.5

CCC1=CC(=[OH+])C=C=C1[S-]  0.0
CCC12CC(=O)C=C=C1S2  10.6 ± 2.2
CCC1=CC(O)=CC#CS1  12.2 ± 2.2
CCC12C=C(O)C=C=C1S2  15.4 ± 2.2

CC[C@H]1CCC=C[C@@H]1C  0.0
C=C/C=C\C(C)CCC  18.1 ± 0.4
C/C=C/CC/C=C/CC  20.2 ± 0.4

CCC(Cl)C=N  0.0
CC/C(Cl)=C\N  1.8 ± 0.4
N[C@H]1CC[C@H]1Cl  6.9 ± 0.4

COC(=O)C1=[PH]=[PH]=C1  0.0
COC(=O)[C@@]12P[C@@H]1P2  21.2 ± 0.6
COPC1PC1=C=O  27.8 ± 0.6